Loss of hydrogen sulfide, calculated barrier (gas phase, no zero-point energy; closed-shell steps only; from a machine-learned potential)

barrier in kJ/mol
C=C(/C=C\C)OC(N)S | C=C(/C=C\C)OC=N.S | 151 ± 3
N#C/C(=C/S)C(N)S | N#C/C(C=S)=C/N.S | 93 ± 3
C/C=C/C(C)(C)S | C=CC=C(C)C.S | 265 ± 9
C#CC1=NCC(S)C1 | C#CC1=NCC=C1.S | 285 ± 2
C/N=C(/C)CS | C=NC(=C)C.S | 252 ± 2
N#C/C(=C/S)C(N)S | N#C/C(C=N)=C/S.S | 178 ± 2